Easiest reactions found, calculated (gas phase, electronic energies; from a machine-learned potential, ±0.7 kcal/mol)

Reactant: N[C@@H]1C[C@](O)(C#CO)N1
Product: NC(N)CC(=O)C#CO
Reaction energy: -17 kcal/mol
Barrier: 38 kcal/mol